Isomers, calculated energies in kcal/mol (gas phase, no zero-point energy; best shapes found; from a machine-learned potential, ±0.6 kcal/mol)

[O-]C1=N[NH+]=CCO1  0.0
C1=[NH+][N-]C2(CO2)O1  38.0
[NH-][N+]#COCC=O  51.1
C1OC2=NNC1O2  72.2

---

CC/C(=C\N=C(C)C)NN  0.0
C=C(C)N/C=C(\CC)NN  10.1
CCC1(NN)C=NC1(C)C  14.2

---

C=NC1(CC)CBNC1=C  0.0
C=NC1(CC)CB(N)C1=C  12.4
C#CC(CC)(CBN)N=C  27.9
C#CC1(CC)CBNN1C  43.6

---

CC(S)C(C)(C)C=O  0.0
C=C(O)C(C)(C)CS  7.5
CC(O)C(C)(C)C=S  8.3
CC(C)C(O)CC=S  9.2
CC1(C)[C@H](O)C[C@@H]1S  10.1